Calculated reaction path (gas phase, no zero-point energy; from a machine-learned potential, ±0.6 kcal/mol)

CC[C@@]1(N)CC=C[C@H]1N → CCC1(N)C=CC=C1.N (loss of ammonia)

Start (Å)
C 1.05 1.77 -1.32
C -0.17 1.39 -0.49
C 0.04 0.18 0.42
N 1.18 0.32 1.34
C -1.20 -0.09 1.30
C -1.20 -1.58 1.46
C -0.38 -2.16 0.59
C 0.25 -1.16 -0.33
N -0.45 -1.19 -1.62
H 1.38 0.94 -1.95
H 1.89 2.07 -0.69
H 0.82 2.61 -1.98
H -1.02 1.19 -1.14
H -0.45 2.24 0.14
H 1.08 1.17 1.88
H 2.04 0.40 0.81
H -2.12 0.25 0.81
H -1.13 0.45 2.25
H -1.80 -2.10 2.19
H -0.22 -3.23 0.49
H 1.33 -1.34 -0.45
H -0.68 -2.15 -1.86
H 0.13 -0.83 -2.37

Saddle point (Å), 59.5 kcal/mol above the start
C 1.27 1.63 -1.34
C 0.06 1.44 -0.44
C 0.11 0.21 0.48
N 1.20 0.31 1.46
C -1.24 -0.10 1.13
C -1.16 -1.49 1.48
C -0.23 -2.15 0.73
C 0.27 -1.15 -0.25
N -0.87 -1.06 -1.28
H 1.39 0.80 -2.04
H 2.20 1.70 -0.77
H 1.19 2.54 -1.93
H -0.85 1.43 -1.04
H -0.05 2.30 0.22
H 0.87 0.82 2.27
H 2.00 0.80 1.08
H -1.59 -0.62 -0.52
H -1.70 0.64 1.78
H -1.82 -1.96 2.20
H -0.02 -3.21 0.71
H 1.22 -1.32 -0.76
H -1.14 -1.98 -1.61
H -0.73 -0.41 -2.05

Product (Å), 11.7 kcal/mol from the start
C 1.50 1.49 -1.15
C 0.32 1.24 -0.22
C 0.57 0.13 0.82
N 1.69 0.40 1.73
C -0.69 -0.09 1.63
C -1.16 -1.33 1.43
C -0.25 -2.04 0.51
C 0.75 -1.22 0.17
N -2.28 -0.58 -2.04
H 1.73 0.60 -1.74
H 2.40 1.78 -0.61
H 1.27 2.29 -1.85
H -0.56 0.99 -0.81
H 0.09 2.16 0.32
H 1.55 1.29 2.19
H 2.55 0.48 1.20
H -3.11 -0.66 -1.47
H -1.13 0.67 2.25
H -2.05 -1.76 1.86
H -0.37 -3.07 0.20
H 1.59 -1.46 -0.47
H -1.56 -1.10 -1.56
H -2.47 -1.06 -2.91

Bond lengths, start to saddle to product (Å; atoms in order): C5–H17 1.09, 1.77, 3.97; C8–N9 1.47, 1.54, 3.80; N9–H17 3.28, 1.13, 1.01